Calculated relative energies of isomers, kcal/mol (gas phase, no zero-point energy; best shapes found; ±0.6 kcal/mol)

| isomer | energy |
|---|---|
| C=C1[SiH2]OC[C@H](C)[C@H]1Cl | 0.0 |
| C=C(C)C(Cl)C(=C)[SiH2]O | 6.5 |
| CC(=O)CC/C([SiH3])=C/Cl | 32.9 |
| C=C([SiH3])/C(Cl)=C(\C)CO | 48.7 |
| C=C([SiH3])C(Cl)C(=C)CO | 52.5 |
| C=C([SiH3])[C@H](Cl)[C@@]1(C)CO1 | 56.9 |
| C[C@]1([SiH3])C[C@@]2(CO2)[C@H]1Cl | 61.5 |

| isomer | energy |
|---|---|
| C[C@H]1CC(=S)[C@@H](C)C1 | 0.0 |
| C[C@H]1C[C@@H](C)[C@@]12CS2 | 20.8 |
| CC1=C(CS)C(C)C1 | 25.2 |
| C[C@H]1C[C@@H](C)/C1=C/S | 25.7 |
| [CH2-]/[S+]=C1/[C@@H](C)C[C@H]1C | 61.1 |